Isomers by computed energy, kcal/mol (gas phase, no zero-point energy; best shapes found; ±0.7 kcal/mol)

C/C(O)=[S+]\Cc1ccco1  0.0
CC(=O)[SH+]Cc1ccco1  10.1
CC(=O)[SH+]C=C=C/C=C\O  46.7